Addition, calculated (gas phase, electronic energies; relative to separate molecules; closed-shell steps only; machine-learned potential)

(reaction energy; eV)
C=P(C)(C)C.CC/C=C/C#N>>C=P(C)(C)CC(=N)/C=C/CC  -0.26 ± 0.03
C=P.CC/C=C\C#N>>C/C=C\C(C#N)PC  -1.17 ± 0.02
FC1=CCCC1.Oc1ns[nH]os1>>O=c1so[nH]sn1C1(F)CCCC1  -1.05 ± 0.04
CS/C=C/C#N.Cl>>CS/C=C/C(=N)Cl  -0.25 ± 0.02
Br.N#C/C=C/B(O)O>>N=C(Br)/C=C/B(O)O  -0.22 ± 0.03
C=P.CN(C)/C=C/C#N>>CPN=C=C=CN(C)C  0.07 ± 0.03
C=[N+](C)[O-].COC/C=C/C#N>>COC/C=C(/C#N)CN(C)O  -0.83 ± 0.03
N#C/C=C\O.c1cc[nH]c1>>N#C[C@H](C=O)[C@@H]1C=CNC1  0.00 ± 0.03
C=C/C=C/OC.N#C/C=C\N>>C=CC[C@H](OC)[C@H](C#N)C=N  -0.44 ± 0.03
Cl.N#C/C=C/[SiH3]>>N=C=CC([SiH3])Cl  0.43 ± 0.02
BNC(=C)C.Brc1ccoc1>>BNC(=C)CC1COC=C1Br  -0.27 ± 0.03
N.N#C/C=C/c1ccc(C#N)cc1>>N#CCC(N)c1ccc(C#N)cc1  -0.61 ± 0.04
C=CC#N.c1c[nH]cn1>>C=CC(=N)C1C=NC=N1  0.39 ± 0.03
COC/C=C/C#N.NO>>COCC(CC#N)ON  -0.71 ± 0.03
CC(C)/C=C\C#N.N>>CC(C)C(N)C=C=N  0.59 ± 0.02
C=C/C=C\C#N.O=CO>>C=CCC(C#N)OC=O  -0.20 ± 0.03
CS.N#C/C=C\CN>>CSC(=N)/C=C\CN  -0.34 ± 0.02
CC/C=C/C#N.CO>>CCC(C=C=N)OC  0.41 ± 0.02
CO.N#C/C=C\c1ccc(N)cc1>>COC(=N)/C=C\c1ccc(N)cc1  -0.35 ± 0.04
C=CC#N.P>>N=C=CCP  0.05 ± 0.02
N#C/C=C/CF.c1ccoc1>>FCC=C=C=NC1C=COC1  1.66 ± 0.03
N#C/C=C/S.c1cc[nH]c1>>N=C(/C=C/S)n1cccc1  -0.37 ± 0.03
C#N.C/C=C\C#N>>CC(C#N)C=C=N  0.02 ± 0.02
C=C(N)SC.CPOC(=O)Cl>>CPOC(Cl)OCC(=N)SC  0.15 ± 0.03
CCO.N#C/C=C/c1ccc(F)cc1>>N=C=CC(CCO)c1ccc(F)cc1  0.31 ± 0.04